Isomers, calculated energies in kcal/mol (gas phase, no zero-point energy; best shapes found; ±0.6 kcal/mol)

CC(=O)C=C=CN < CC1C=C(C=N)O1 < CC1=C/C(=C/N)O1 < C=C1C=C(CN)O1
0.0, 10.4, 12.8, 19.8

---

C=C(C)C(C)(N)C#N < C=C(C)C1(N)CC1=N < C=C(C)C(=[NH2+])C(=C)[NH-]
0.0, 38.0, 41.1

---

CCNc1ncc(C)o1 < CCN=C=NCC(C)=O < CCN=C=N/C=C(/C)O < CCN=C=N/C=C(\C)O < CCNC1=NC1C(C)=O < CC/N=C1/NC1C(C)=O < C=C(O)C1N=C1NCC < CCNC1=NC/1=C(\C)O
0.0, 18.7, 23.4, 28.0, 33.6, 40.0, 44.1, 57.9

---

CC(=O)/N=C(\C)C/C=C\Br < C=C1N=C(C)[C@H](C)[C@H](Br)O1 < CC1=N[C@]2(C)C[C@@H]2[C@H](Br)O1 < CC1=NC(C)(Br)OC=CC1 < CC1=NC(C)OC(Br)=CC1
0.0, 0.3, 3.7, 5.4, 8.8

---

CC(C)C(=N)N < C=C(C)C(N)N < NC(N)C1CC1 < CC1(C)NC1N
0.0, 15.8, 23.4, 24.4

---

C=C(N)C(/C=C/N)C(N)=O < C=C(N)/C(=C/CN)C(N)=O < C[C@]1(N)NC(=O)[C@H]1/C=C/N
0.0, 3.3, 4.5

---

CBCc1oc(=N)[nH]c1N < CBC=C=C(N)NC(N)=O < CB/C=C/C(N)=[NH+]\C(=N)[O-] < CBC=C=C(N)/N=C(/[NH3+])[O-] < CBC=C=C([NH3+])/N=C(/N)[O-]
0.0, 6.3, 12.3, 38.6, 42.4

---

CC1=CCC(N)B1 < BC1CC=C(C)N1 < BC(N)CC#CC
0.0, 14.3, 41.0

---

N=C1C=CCC=N1 < N#C/C=C\CC=N < C1=NC=CCCN=1 < C1=CC2N=C2NC1 < C1=CCCC=NN=1 < C1=CC2=NN2CC1 < C1=CCN2NC2=C1
0.0, 9.4, 29.6, 46.3, 56.1, 60.0, 67.3

---

COC1(F)CCC1 < C=C(CCF)OC < COC1(CF)CC1
0.0, 2.0, 14.4